Loss of dimethylamine, calculated barrier and reaction energy (gas phase, no zero-point energy; products apart; closed-shell steps only; machine-learned potential)

barrier, reaction energy in kcal/mol
- COC(O)(CCCO)N(C)C → CNC.COC(=O)CCCO: 36.0 ± 0.8, -4.9 ± 0.8
- COC(O)(CCl)N(C)C → CNC.COC(=O)CCl: 35.9 ± 0.6, 1.3 ± 0.6
- COC(O)(CP(C)C)N(C)C → CNC.COC(=O)CP(C)C: 39.3 ± 0.8, -0.3 ± 0.8
- CNCC(C)N → CC=N.CNC: 105.1 ± 0.4, 20.3 ± 0.4
- COC(O)(CCC#N)N(C)C → CNC.COC(=O)CCC#N: 32.3 ± 0.8, -1.0 ± 0.8
- COC(C)(O)N(C)C → CNC.COC(C)=O: 34.2 ± 0.6, -2.2 ± 0.6
- COC(O)(CS(C)=O)N(C)C → CNC.COC(=O)CS(C)=O: 35.9 ± 0.8, 2.2 ± 0.8
- CCCC(C)(N)CN(C)C → CNC.C[C@H]1C[C@](C)(N)C1: 103.0 ± 2.2, 20.8 ± 0.7
- COC(O)(COC(F)(F)F)N(C)C → CNC.COC(=O)COC(F)(F)F: 34.3 ± 0.9, 2.4 ± 0.9
- COC(O)(CC=O)N(C)C → CNC.COC(=O)CC=O: 37.5 ± 0.7, 0.2 ± 0.7